Easiest calculated reactions found for C#CCCCl, by partner (gas phase, no zero-point energy; relative to the pair in contact; products in contact; ±2 kJ/mol)

- fluoride → C#CC=C.F.[Cl-] (barrier 6 kJ/mol, reaction energy -126 kJ/mol)
- bromide → C#CCCBr.[Cl-] (barrier 88 kJ/mol, reaction energy 27 kJ/mol)
- cyanide → C#N.[C-]#CCCCl (barrier 60 kJ/mol, reaction energy 57 kJ/mol)
- nitrite → C#CCCON=O.[Cl-] (barrier 74 kJ/mol, reaction energy -30 kJ/mol)
- acetylium → CC1=[O+]C(CCl)C=C1 (barrier 104 kJ/mol, reaction energy -200 kJ/mol)
- cyanomethanide → C#CC=C.CC#N.[Cl-] (barrier 41 kJ/mol, reaction energy -151 kJ/mol)
- dihydrogen phosphate → C#CCCOP(=O)(O)O.[Cl-] (barrier 104 kJ/mol, reaction energy -51 kJ/mol)
- borohydride → B.C=[C-]CCCl (barrier 87 kJ/mol, reaction energy 84 kJ/mol)